Computed activation energies (gas phase, no zero-point energy; relative to separate molecules; machine-learned potential)

reaction, barrier (kcal/mol)
N=C=C(Br)N=O>>N#C/C(Br)=N\O,14.1 ± 0.4
N=C=C(Br)N=O>>N=C1ON=C1Br,15.0 ± 0.4
N=C=C(Br)N=O>>N=C(Br)C#[N+][O-],24.8 ± 0.4
N=C=C(Br)N=O>>N#C/C(Br)=[NH+]/[O-],41.1 ± 0.6
N=C=C(Br)N=O>>O=NNC#CBr,46.1 ± 0.4
N=C=C(Br)N=O>>Brc1cnon1,46.1 ± 0.5
Nc1ncoc1N.[C-]#[N+]/N=C/C=C>>[C-]#[N+]/N=C/[C@@H]1C[C@H]2N=C(N)[C@]1(N)O2,8.6 ± 1.0
C=N[C@@H]1CC[C@H]1C>>C=CCC/C=N/C,52.7 ± 0.5
C=N[C@@H]1CC[C@H]1C>>CC1CCC=NC1,62.6 ± 2.1
CC/C=N/N([SiH3])CF>>C=N/N=C/CC.F[SiH3],33.7 ± 0.6
CC/C=N/N([SiH3])CF>>CCC=N.F/C=N/[SiH3],64.5 ± 2.1
CC/C=N/N([SiH3])CF>>CCC=N.F/C=N\[SiH3],66.4 ± 2.1
CC/C=N/N([SiH3])CF>>CC/C=N/[SiH2]NCF,68.5 ± 0.8
OC1=CC(F)NCC1>>F.OC1=CC=NCC1,33.9 ± 0.6
OC1=CC(F)NCC1>>[O-]C1=CC(F)[NH2+]CC1,75.8 ± 0.6
OC1=CC(F)NCC1>>C=C(O)CC/N=C\F,81.5 ± 0.6
CO[C@@]1(OC=S)C[C@H]1N=C=O>>C=C(OC)C(N=C=O)SC=O,42.1 ± 0.8
CO[C@@]1(OC=S)C[C@H]1N=C=O>>COC1=C(N=C=O)C1.O=CS,51.0 ± 0.8
CO[C@@]1(OC=S)C[C@H]1N=C=O>>C=C(/C=N\C(=O)OC)OC=S,56.1 ± 0.8
CO[C@@]1(OC=S)C[C@H]1N=C=O>>CO/C(=C\C=N/C=O)OC=S,65.3 ± 2.1